Easiest reactions found, calculated (gas phase, electronic energies; reactants and products apart; closed-shell steps only)

Start: C=C(BC)NO.O=NPSCO
  C=C(NO)[B-]1(C)[OH+]N1PSCO   barrier 73 ± 9 kJ/mol   energy change -205 ± 9 kJ/mol

---

Start: C[C@H]1CO[C@H](N)[C@H]1Cl
  C[C@@H](CO)[C@H](Cl)C=N   barrier 236 ± 2 kJ/mol   energy change 42 ± 2 kJ/mol

---

Start: CNC1CO[SiH2]C1=O
  C=N.OC1=CCO[SiH2]1   barrier 198 ± 2 kJ/mol   energy change 73 ± 2 kJ/mol
  C/N=C/CO[SiH3].[C-]#[O+]   barrier 258 ± 2 kJ/mol   energy change 48 ± 2 kJ/mol  (loss of carbon monoxide)
  C/N=C\CO[SiH3].[C-]#[O+]   barrier 279 ± 3 kJ/mol   energy change 62 ± 2 kJ/mol  (loss of carbon monoxide)
  CNC1=C([O-])[SiH2][OH+]C1   barrier 285 ± 2 kJ/mol   energy change 251 ± 2 kJ/mol  (hydrogen shift)
  CN/C=C/O[SiH2]C=O   barrier 286 ± 3 kJ/mol   energy change 72 ± 2 kJ/mol
  CNC1CO[SiH]=C1O   barrier 316 ± 3 kJ/mol   energy change 146 ± 2 kJ/mol  ([1,3] hydrogen shift)
  C/N=C\C(=O)[SiH2]OC   barrier 448 ± 2 kJ/mol   energy change 61 ± 2 kJ/mol

---

Start: C1N=NCOO1.CNN1[C@H]2B[C@H]21
  CNN1C=[BH-]C1[N+]1=NCOOC1   barrier 57 ± 4 kJ/mol   energy change -53 ± 9 kJ/mol